Lowest calculated barriers found (gas phase, no zero-point energy; products apart; ±0.7 kcal/mol)

{"reactant": "CCN(C)CC1=C(C)CO1", "reactions_kcal_mol": [{"product": "C=C(C)C(=O)CN(C)CC", "barrier": 29.0, "reaction_energy": -26.0, "type": "ring opening"}, {"product": "[CH2-]C1=C(C[NH+](C)CC)OC1", "barrier": 57.8, "reaction_energy": 57.1, "type": "[1,5] hydrogen shift"}, {"product": "CCN(C)CC1=[O+][CH-]C1C", "barrier": 67.2, "reaction_energy": 46.7, "type": "[1,2] hydrogen shift"}, {"product": "C=O.CC#CCN(C)CC", "barrier": 78.0, "reaction_energy": 19.6, "type": "retro-[2+2] cycloaddition"}]}